Retro-[4+2] cycloaddition, calculated (gas phase, no zero-point energy; products apart; closed-shell steps only; from a machine-learned potential)

reaction energy in kcal/mol
OC1=C=CCSC1S → C#C/C(O)=C\S.C=S: +27.0 ± 0.6
C=C1NCN=NC1(C)CN → C=C=N.C=N/N=C(\C)CN: +29.5 ± 0.7
NCC1=C=NN(P)CS1 → C=NP.N#CC(=S)CN: -25.5 ± 0.7
COC1=CCCCO1 → C=C.C=CC(=O)OC: +11.9 ± 0.3
OC1=C=CCSC1S → C=CC#CO.S=CS: +26.6 ± 0.6
CSC1=CNCN(C)C1(C)C → C=NC.CSC(C=N)=C(C)C: +27.9 ± 0.8